Easiest reactions found, calculated (gas phase, electronic energies; reactants and products apart; closed-shell steps only)

C/C(=C\Br)C1C=CCOC1
1. C=C/C=C/C(C)=C/Br.C=O; activation energy 50.0 ± 0.7 kcal/mol, energy change 23.1 ± 0.7 kcal/mol
2. C[C@@H]1[C@@H](Br)[C@H]2C=COC[C@@H]12; activation energy 57.8 ± 0.7 kcal/mol, energy change -5.3 ± 0.7 kcal/mol
3. C=C1[C@@H](Br)[C@H]2CCOC[C@@H]12; activation energy 63.0 ± 0.7 kcal/mol, energy change 4.4 ± 0.7 kcal/mol
4. C=C(/C=C\CO)/C(C)=C/Br; activation energy 70.8 ± 0.7 kcal/mol, energy change 9.9 ± 0.7 kcal/mol
5. C1=CCOCC1.CC#CBr; activation energy 79.8 ± 0.7 kcal/mol, energy change 43.5 ± 0.7 kcal/mol

C=C1NSNSC1CF
1. CC(=N)C(CF)SN=S; activation energy 39.7 ± 0.8 kcal/mol, energy change 6.2 ± 0.6 kcal/mol
2. C=C(N)C(CF)SN=S; activation energy 54.0 ± 0.7 kcal/mol, energy change 8.5 ± 0.6 kcal/mol
3. CC1=NSNSC1CF; activation energy 56.5 ± 0.6 kcal/mol, energy change -13.1 ± 0.6 kcal/mol
4. C=c1[nH]s[nH]sc1=C.F; activation energy 63.9 ± 0.6 kcal/mol, energy change 11.3 ± 0.6 kcal/mol
5. FC[C@@]12C[C@@H]1SNSN2; activation energy 75.4 ± 0.7 kcal/mol, energy change 5.2 ± 0.6 kcal/mol

CC(C)N=C=N.Cc1cnncn1
1. CC(C)N1C(=N)N2C=NC1(C)C=N2; activation energy 37.1 ± 0.9 kcal/mol, energy change 6.2 ± 0.9 kcal/mol

C[C@@H]1N=C(N)[C@@H]2CO[C@]12C
1. C=C/C(N)=N\C(C)C(C)=O; activation energy 64.1 ± 0.7 kcal/mol, energy change 1.5 ± 0.7 kcal/mol
2. C[C@H](N=C=N)[C@]1(C)CCO1; activation energy 95.8 ± 0.7 kcal/mol, energy change 18.9 ± 0.7 kcal/mol
3. CC1=C(CO)C(N)=NC1C; activation energy 103.0 ± 0.7 kcal/mol, energy change -13.3 ± 0.7 kcal/mol

CC[C@@](O)(C=N)[C@H](C)/N=C/O
1. CC[C@@](O)(C=N)[C@H](C)NC=O; activation energy 37.8 ± 0.8 kcal/mol, energy change -13.5 ± 0.8 kcal/mol
2. C/C=N/C(O)N/C=C(\O)CC; activation energy 40.6 ± 0.8 kcal/mol, energy change 7.7 ± 0.8 kcal/mol
3. C/C=N/C(O)N/C=C(/O)CC; activation energy 41.7 ± 0.8 kcal/mol, energy change 12.5 ± 0.8 kcal/mol
4. CC[C@]1(C=N)O[C@@H](O)N[C@H]1C; activation energy 48.0 ± 0.8 kcal/mol, energy change -6.0 ± 0.8 kcal/mol
5. CC[C@@]1(O)CN[C@@H](O)N=C1C; activation energy 65.6 ± 0.8 kcal/mol, energy change -8.1 ± 0.8 kcal/mol
6. C/C=C(/C=N)C(C)/N=C/O.O; activation energy 71.4 ± 0.8 kcal/mol, energy change 12.4 ± 0.8 kcal/mol
7. CC/C(C=N)=C(C)/N=C/O.O; activation energy 76.2 ± 0.8 kcal/mol, energy change 9.4 ± 0.8 kcal/mol
8. CC.CC(/N=C/O)C(=O)C=N; activation energy 90.9 ± 0.8 kcal/mol, energy change 14.6 ± 0.8 kcal/mol

C=NC1C=CS1.NC/C(Cl)=C\O
1. C=N[C@@H]1C[C@@H]([C@](Cl)(C=O)CN)S1; activation energy 28.8 ± 0.9 kcal/mol, energy change -34.2 ± 0.8 kcal/mol
2. C=NC1C=CS1.NCC(Cl)C=O; activation energy 31.1 ± 0.8 kcal/mol, energy change -4.5 ± 0.8 kcal/mol
3. N/C=C(\Cl)[C@@H](O)CN[C@@H]1C=CS1; activation energy 39.1 ± 0.8 kcal/mol, energy change -26.2 ± 0.8 kcal/mol

CC[C@@]1(C)S[C@@]2(F)N[C@@H]12
1. CC/C(C)=C\NC(F)=S; activation energy 36.5 ± 0.7 kcal/mol, energy change -30.6 ± 0.6 kcal/mol
2. CC[C@@](C)(S)[C@@H]1N=C1F; activation energy 52.2 ± 0.6 kcal/mol, energy change 9.7 ± 0.6 kcal/mol

CCSC(C)(C)CCO
1. C=CC(C)(C)SCC.O; activation energy 70.8 ± 0.6 kcal/mol, energy change 9.6 ± 0.6 kcal/mol
2. C=C.CC(C)(S)CCO; activation energy 76.7 ± 2.1 kcal/mol, energy change 22.9 ± 0.6 kcal/mol
3. C=O.CCSC(C)(C)C; activation energy 91.2 ± 2.1 kcal/mol, energy change 16.9 ± 0.6 kcal/mol